Reactions found by calculation (gas phase, no zero-point energy; products apart)

reactant: O=C(COO)/C(N=[O:2])=N/[CH3:1]
product: O=C(COO)/C(N=[CH2:1])=N/[OH:2]
bonds: broken C1–H3; formed O2–H3
reaction energy: -22.4 ± 2.1 kcal/mol
barrier: 20.7 ± 2.1 kcal/mol


reactant: C#CCO[C@@:1]1([Br:2])OC=C[C@H:3]1F
product: C#CCO[c:1]1occ[c:3]1F.[BrH:2]
bonds: broken C1–Br2, C3–H4; formed Br2–H4
reaction energy: 13.5 ± 0.8 kcal/mol
barrier: 32.9 ± 0.8 kcal/mol

reactant: F[C@@H]1C=CO[C@@:4]1([O:3][CH2:2]C#[CH:1])[Br:5]
product: C(=[CH:1][Br:5])=[CH2:2].FC1C=CO[C:4]1=[O:3]
bonds: broken C2–O3, C4–Br5; formed C1–Br5
reaction energy: -4.0 ± 0.8 kcal/mol
barrier: 35.0 ± 0.8 kcal/mol

reactant: C#CCO[C@@:1]1([Br:2])OC=C[C@H:3]1[F:4]
product: C#CCO[C@:1]1([F:4])OC=C[C@@H:3]1[Br:2]
bonds: broken C1–Br2, C3–F4; formed C1–F4, Br2–C3
reaction energy: -9.4 ± 0.8 kcal/mol
barrier: 42.0 ± 0.8 kcal/mol

reactant: C#C[CH2:1][O:2][C@:3]1(Br)[C@H](F)[CH:5]=C[O:4]1
product: C#C[CH2:1][C@H:5](C=[O:4])[C@@H](F)[C:3](Br)=[O:2]
bonds: broken C1–O2, C3–O4; formed C1–C5
reaction energy: -19.6 ± 0.8 kcal/mol
barrier: 73.1 ± 2.2 kcal/mol

reactant: C#CCO[C@@:1]1(Br)[O:2]C=[CH:3][C@H:4]1F
product: C#CCO/[C:1](Br)=[C:4](\F)[CH2:3]C=[O:2]
bonds: broken C1–O2, C4–H5; formed C3–H5
reaction energy: 11.2 ± 0.8 kcal/mol
barrier: 79.3 ± 0.8 kcal/mol

reactant: C#CCO[C@@:1]1(Br)[O:2]C=C[C@H:3]1F
product: C#CCO[CH:1](Br)/[C:3](F)=C\C=[O:2]
bonds: broken C1–O2, C3–H4; formed C1–H4
reaction energy: 6.2 ± 0.8 kcal/mol
barrier: 80.3 ± 0.8 kcal/mol


reactant: C/[CH:1]=C(/SN)[O:2][CH2:3][CH3:4]
product: C[CH2:1]C(SN)=[O:2].[CH2:3]=[CH2:4]
bonds: broken O2–C3, C4–H5; formed C1–H5
reaction energy: -2.0 ± 0.6 kcal/mol
barrier: 41.7 ± 0.6 kcal/mol


reactant: O[C@:4]1([Cl:5])[C@@H:2]([NH2:1])[CH2:3]1
product: O[C:4]([CH:2]=[NH:1])=[CH2:3].[ClH:5]
bonds: broken N1–H6, C2–C3, C4–Cl5; formed Cl5–H6
reaction energy: -6.0 ± 0.4 kcal/mol
barrier: 26.7 ± 0.4 kcal/mol

reactant: N[C@H]1C[C@@:1]1([OH:2])[Cl:3]
product: NC1C[C:1]1=[O:2].[ClH:3]
bonds: broken C1–Cl3, O2–H4; formed Cl3–H4
reaction energy: 21.3 ± 0.4 kcal/mol
barrier: 45.2 ± 0.5 kcal/mol

reactant: N[C@H]1[CH2:1][C@:2]1(Cl)[OH:3]
product: NC([CH3:1])[C:2](Cl)=[O:3]
bonds: broken C1–C2, O3–H4; formed C1–H4
reaction energy: -30.6 ± 0.4 kcal/mol
barrier: 65.6 ± 2.0 kcal/mol

reactant: N[C@H:1]1C[C@:2]1(Cl)[OH:3]
product: N[CH2:1]C[C:2](Cl)=[O:3]
bonds: broken C1–C2, O3–H4; formed C1–H4
reaction energy: -29.1 ± 0.4 kcal/mol
barrier: 69.5 ± 0.4 kcal/mol


reactant: C1=C([N:1]2N[O:2]2)C1
product: C1=C(/[N:1]=[NH+]\[O-:2])C1
bonds: broken N1–O2
reaction energy: -51.5 ± 0.4 kcal/mol
barrier: 15.3 ± 2.0 kcal/mol


reactant: CC=C=C[C:1]#C[N:2](C)[O:3][CH3:4]
product: CC=C=C[CH:1]=C=[N:2]C.[O:3]=[CH2:4]
bonds: broken N2–O3, C4–H5; formed C1–H5
reaction energy: -36.9 ± 0.7 kcal/mol
barrier: 25.4 ± 0.7 kcal/mol

reactant: CON(C)[C:4]#[C:3]C=[C:2]=C[CH3:1]
product: CON(C)/[CH:4]=[C:3]1C=[C:2]\1C=[CH2:1]
bonds: broken C1–H5; formed C2–C3, C4–H5
reaction energy: 4.5 ± 0.7 kcal/mol
barrier: 50.7 ± 0.7 kcal/mol

reactant: CC=[C:1]=CC#CN(OC)[CH3:2]
product: C/C=[CH:1]/C=C=[C-][N+](OC)=[CH2:2]
bonds: broken C2–H3; formed C1–H3
reaction energy: 17.3 ± 0.7 kcal/mol
barrier: 60.7 ± 0.8 kcal/mol